Computed activation energies (gas phase, electronic energies; closed-shell steps only; from a machine-learned potential)

C=C(N(C=O)CCl)N1OC1N
  NC=O.O=CN(CCl)C1=NC1   Ea = 95 ± 3 kJ/mol
  C/C(=N\C(N)=O)N(C=O)CCl   Ea = 114 ± 9 kJ/mol
  C=C(NC(N)=O)N(C=O)CCl   Ea = 128 ± 9 kJ/mol
  NC1N=C(N(C=O)CCl)CO1   Ea = 135 ± 9 kJ/mol
  NC/C(=N\C=O)N(C=O)CCl   Ea = 159 ± 3 kJ/mol
  C/C(=N/OC=N)N(C=O)CCl   Ea = 183 ± 3 kJ/mol
  C=C(N(O)C=N)N(C=O)CCl   Ea = 272 ± 3 kJ/mol

Cc1ccc(C=C=CCO)cc1
  C=C=Cc1ccc(C)cc1.C=O   Ea = 361 ± 2 kJ/mol

C=C=CCc1ccc(OC)cc1
  C#C[C@@H]1C[C@@]12C=CC(OC)=CC2   Ea = 277 ± 2 kJ/mol